Lowest calculated barriers found (gas phase, electronic energies; closed-shell steps only; ±0.4 kcal/mol)

From C/C(=C\Br)NO
→ CC(=N)C(O)Br: barrier 44.8 kcal/mol   energy change -45.0 kcal/mol  ([1,3] shift of a group)
→ C/C(CBr)=N\O: barrier 49.3 kcal/mol   energy change -15.8 kcal/mol  ([1,3] hydrogen shift)
→ CC1(CBr)NO1: barrier 67.2 kcal/mol   energy change +1.7 kcal/mol